Calculated relative energies of isomers, kcal/mol (electronic energies, gas phase; best shapes found; ±0.7 kcal/mol)

C[C@@H]1NOP(C=O)[C@H]1PBr  0
C[C@@H]1NOP(C(=O)Br)[C@H]1P  5
CC(C=P)NO/P=C(/O)Br  48

CC1=NC(C(=O)F)SC1  0
C[C@@]12CS[C@@](F)(C=N1)O2  19
CC1=NC=C(F)SCO1  32
[C-]#[N+][C@@]1(C)CS[C@H](F)O1  32
CC1(C=S)NC=C(F)O1  44